Addition, calculated barrier and reaction energy (gas phase, electronic energies; relative to separate molecules; machine-learned potential)

(barrier, reaction energy; kcal/mol)
- BO.S=C=NCBr → OBN(C=S)CBr: 14.1 ± 0.5, -47.9 ± 0.5
- C=CN(C)C.[SiH3]CN=C=S → C[N+](C)=CC/C([S-])=N\C[SiH3]: 22.5 ± 0.7, +9.6 ± 0.7
- Cc1ccc(CN=C=S)cc1.O=CO → Cc1ccc(C/N=C(/S)OC=O)cc1: 26.1 ± 1.0, +7.4 ± 1.0
- C#CCCN=C=S.O=CO → C=C(CCN=C=S)OC=O: 30.9 ± 0.7, -26.9 ± 0.7
- NO.S=C=NCc1ccc(Cl)cc1 → NOC(=S)NCc1ccc(Cl)cc1: 34.1 ± 0.9, -18.4 ± 0.9
- CN=C=S.COO → CNC(=S)OOC: 35.6 ± 0.5, -17.8 ± 0.5
- CN=C=S.[SiH4] → CN([SiH3])C=S: 36.3 ± 0.4, -31.0 ± 0.3
- C=CCN=C=S.CC(=O)O → CC(=O)OCCCN=C=S: 39.5 ± 0.7, -16.0 ± 0.7
- C=C(C)CN=C=S.NO → C=C(C)C/N=C(/S)ON: 39.8 ± 0.6, -1.6 ± 0.7
- CN(C)CN=C=S.CO → CO/C(S)=N\CN(C)C: 41.4 ± 0.6, +1.4 ± 0.6
- CSCN=C=S.c1cc[nH]c1 → CSCNC(=S)n1cccc1: 41.9 ± 0.8, -16.2 ± 0.8
- S=C=NCCl.c1ccoc1 → S=C(/N=C\Cl)C1C=COC1: 46.2 ± 0.7, +4.2 ± 0.7
- C=CC(=C)C.C[Si](C)(C)CN=C=S → C=CC(=C)CS/C=N\C[Si](C)(C)C: 47.1 ± 0.9, +1.0 ± 0.9
- C#N.FC(F)(F)CN=C=S → N=CC(=S)/N=C/C(F)(F)F: 47.3 ± 0.7, +10.4 ± 0.7
- C1=CCC=C1.CN=C=S → S=C=NCC1C=CCC1: 49.7 ± 2.1, -21.9 ± 0.6